Easiest reactions found, calculated (electronic energies, gas phase; products apart; machine-learned potential)

Reactions of C=C=C(CNC)COC
→ C=CC(=C)CNC.C=O: barrier 47.4 ± 0.6 kcal/mol   ΔE = -3.8 ± 0.6 kcal/mol
→ C=NC.CC#CCOC: barrier 49.4 ± 0.6 kcal/mol   ΔE = 19.1 ± 0.6 kcal/mol

* * *

Reactions of C=C(C)/N=C(\S)C=O
→ CC(C)=NC(=S)C=O: barrier 24.9 ± 0.6 kcal/mol   ΔE = -4.1 ± 0.6 kcal/mol
→ C=C(C)N1C(=S)C1O: barrier 33.9 ± 0.6 kcal/mol   ΔE = 25.1 ± 0.6 kcal/mol
→ CC1=NC(S)(C=O)C1: barrier 51.1 ± 0.6 kcal/mol   ΔE = 8.5 ± 0.6 kcal/mol
→ C=C(C)N[C]S.[C-]#[O+]: barrier 56.7 ± 0.6 kcal/mol   ΔE = 35.0 ± 0.6 kcal/mol
→ CC1CN1C(=S)C=O: barrier 57.4 ± 2.1 kcal/mol   ΔE = 12.7 ± 0.6 kcal/mol

* * *

Reactions of N[C@H]1C[C@H]1OC(O)=C=C=O
→ N[C@H]1C[C@H]1OC(=O)C=C=O: barrier 32.2 ± 0.7 kcal/mol   ΔE = -27.1 ± 0.7 kcal/mol
→ C=CC=N.O=C=C=C(O)O: barrier 35.5 ± 0.7 kcal/mol   ΔE = 0.1 ± 0.7 kcal/mol
→ O=C=C[C@@]1(O)N[C@H]2C[C@H]2O1: barrier 39.3 ± 0.7 kcal/mol   ΔE = -13.0 ± 0.7 kcal/mol
→ N[C@H]1C[C@H]1O.O=C=C=C=O: barrier 45.0 ± 0.7 kcal/mol   ΔE = -2.8 ± 0.7 kcal/mol
→ NC1C=C1.O=C=CC(=O)O: barrier 48.2 ± 0.7 kcal/mol   ΔE = 10.5 ± 0.7 kcal/mol
→ CC(C=N)OC(O)=C=C=O: barrier 55.4 ± 0.7 kcal/mol   ΔE = -12.8 ± 0.7 kcal/mol

* * *

Reactions of C=C=C(C(N)O)C(C)(C)Cl
→ CC#CC(C)(C)Cl.NC=O: barrier 41.7 ± 0.7 kcal/mol   ΔE = -1.0 ± 0.7 kcal/mol
→ C=C=C(C=O)C(C)(C)Cl.N: barrier 42.0 ± 0.7 kcal/mol   ΔE = 7.0 ± 0.7 kcal/mol
→ CC#CC(C)(C)Cl.N=CO: barrier 47.9 ± 0.7 kcal/mol   ΔE = 9.7 ± 0.7 kcal/mol
→ C=C=C(C=N)C(C)(C)Cl.O: barrier 53.7 ± 0.7 kcal/mol   ΔE = 11.4 ± 0.7 kcal/mol
→ C=C(C)Cl.CC#CC(N)O: barrier 63.3 ± 0.7 kcal/mol   ΔE = 26.0 ± 0.7 kcal/mol